Loss of ketene, calculated barrier and reaction energy (electronic energies, gas phase; products apart; closed-shell steps only)

(barrier, reaction energy; kJ/mol)
C#CC=C=CC(=C)O | C#CCC#C.C=C=O | 223 ± 1 | 100 ± 1
CCC(O)(F)C=C=O | C=C=O.CCC(=O)F | 231 ± 2 | 15 ± 2
CN(O)[SiH2]CC=O | C=C=O.CN(O)[SiH3] | 256 ± 2 | 140 ± 2
CC(=O)O[C@@H]1CC[C@@H](C)C1 | C=C=O.C[C@@H]1CC[C@@H](O)C1 | 323 ± 2 | 172 ± 2
CC(=O)C1CCCC1 | C1CCCC1.C=C=O | 385 ± 1 | 125 ± 1
CC(=O)[C@@H]1CC[C@@H](S(C)(=O)=O)C1 | C=C=O.CS(=O)(=O)C1CCCC1 | 390 ± 4 | 125 ± 4